Calculated reactions, lowest barriers found (gas phase, no zero-point energy; relative to separate molecules; products apart, ions in contact; closed-shell steps only)

# NCc1ccc(Cl)cc1.c1ccoc1
- NCC1=CC=C(Cl)[C@H]2[C@@H]1[C@H]1C=C[C@@H]2O1: Ea = 156 ± 4 kJ/mol   reaction energy 68 ± 4 kJ/mol
- NCC1=C[C@H]2C(Cl)=C[C@@H]1[C@@H]1OC=C[C@@H]12: Ea = 166 ± 4 kJ/mol   reaction energy 52 ± 4 kJ/mol
- NCC1=C[C@H]2C(Cl)=C[C@@H]1[C@H]1C=CO[C@H]12: Ea = 166 ± 4 kJ/mol   reaction energy 50 ± 4 kJ/mol
- NCC1=C[C@H]2C(Cl)=C[C@@H]1[C@H]1OC=C[C@H]12: Ea = 167 ± 4 kJ/mol   reaction energy 49 ± 4 kJ/mol
- NC[C@@]12C=C[C@@](Cl)(C=C1)[C@H]1C=CO[C@H]12: Ea = 168 ± 4 kJ/mol   reaction energy 54 ± 4 kJ/mol
- NCC1=CCC(Cl)=CC1c1ccco1: Ea = 244 ± 4 kJ/mol   reaction energy 21 ± 4 kJ/mol
- Clc1ccc(CNC2CC=CO2)cc1: Ea = 252 ± 4 kJ/mol   reaction energy -24 ± 4 kJ/mol
- NCC1=CCC(Cl)=CC1c1ccoc1: Ea = 267 ± 4 kJ/mol   reaction energy 27 ± 4 kJ/mol

# C=CCN.c1ccoc1
- NC[C@H]1C[C@H]2C=C[C@@H]1O2: Ea = 104 ± 3 kJ/mol   reaction energy -57 ± 3 kJ/mol
- N/C=C\CC1CC=CO1: Ea = 173 ± 3 kJ/mol   reaction energy -64 ± 3 kJ/mol
- N/C=C/CC1C=COC1: Ea = 188 ± 3 kJ/mol   reaction energy -47 ± 3 kJ/mol
- NC/C=C\C1C=CCO1: Ea = 230 ± 3 kJ/mol   reaction energy -11 ± 3 kJ/mol

# NCc1ccccc1.c1ccoc1
- NC[C@@]12C=C[C@@H](C=C1)[C@H]1C=CO[C@H]12: Ea = 174 ± 4 kJ/mol   reaction energy 63 ± 4 kJ/mol
- C1=COC(NCc2ccccc2)C1: Ea = 244 ± 4 kJ/mol   reaction energy -30 ± 4 kJ/mol
- N[C@H](c1ccccc1)[C@H]1C=COC1: Ea = 458 ± 4 kJ/mol   reaction energy -35 ± 4 kJ/mol

# NCCl.NN
- NC[NH+](N)[H-]Cl: Ea = 113 ± 2 kJ/mol   reaction energy -41 ± 1 kJ/mol

# NCC(F)F.NN
- F.NCC(F)NN: Ea = 281 ± 2 kJ/mol   reaction energy -31 ± 2 kJ/mol

# NCCN.NN
- N=CCN.NN.[H][H]: Ea = 312 ± 2 kJ/mol   reaction energy 124 ± 2 kJ/mol
- N.NCCNN: Ea = 361 ± 9 kJ/mol   reaction energy -24 ± 2 kJ/mol

# CN.NN
- CNN.N: Ea = 357 ± 8 kJ/mol   reaction energy -25 ± 1 kJ/mol

# NCCO.[N-]=[N+]=N
- N#N.[NH-][NH2+]CCO: Ea = 148 ± 2 kJ/mol   reaction energy -29 ± 2 kJ/mol
- [N-]=[N+](N)OCCN: Ea = 216 ± 2 kJ/mol   reaction energy 148 ± 2 kJ/mol

# CN.[N-]=[N+]=N
- C[NH2+][N-]N=N: Ea = 102 ± 2 kJ/mol   reaction energy 100 ± 1 kJ/mol
- C[NH2+][NH-].N#N: Ea = 143 ± 1 kJ/mol   reaction energy -10 ± 1 kJ/mol
- CN[N+](=[N-])N: Ea = 226 ± 2 kJ/mol   reaction energy 118 ± 1 kJ/mol

# NCc1ccco1.[N-]=[N+]=N
- NC[C@]12NN=N[C@H]1C=CO2: Ea = 111 ± 3 kJ/mol   reaction energy -59 ± 3 kJ/mol
- NCC1=C[C@H]2N=NN[C@H]2O1: Ea = 121 ± 3 kJ/mol   reaction energy -51 ± 3 kJ/mol
- N#N.[NH-][NH2+]Cc1ccco1: Ea = 143 ± 3 kJ/mol   reaction energy -9 ± 3 kJ/mol

# Br.CC(C)(C)CN
- CC(C)(C)C=[NH2+].[Br-].[H][H]: Ea = 153 ± 2 kJ/mol   reaction energy 75 ± 2 kJ/mol

# Br.NCS
- [Br-].[NH3+]CS: Ea = 94 ± 1 kJ/mol   reaction energy -47 ± 1 kJ/mol
- NCBr.S: Ea = 98 ± 1 kJ/mol   reaction energy -13 ± 1 kJ/mol